Computed reactions, easiest found (electronic energies, gas phase; closed-shell steps only; from a machine-learned potential, ±4 kJ/mol)

# CS(=O)(=O)CC(CN)S(C)(=O)=O
→ CS(=O)(=O)C(C=S(C)(=O)O)CN: ΔE 164 kJ/mol, barrier 259 kJ/mol
→ C=S(=O)(O)CC(CN)S(C)(=O)=O: ΔE 191 kJ/mol, barrier 268 kJ/mol